Calculated reactions (gas phase, no zero-point energy; closed-shell steps only)

# C=C1SCC=CC1=O
1. C=CC1CC(=S)C1=O; activation energy 59.2 ± 0.6 kcal/mol
2. Cc1[s+]cccc1[O-]; activation energy 73.7 ± 0.6 kcal/mol
3. C=C1SC=CC=C1O; activation energy 79.9 ± 2.1 kcal/mol
4. [CH-]=C1[SH+]CC=CC1=O; activation energy 87.3 ± 0.6 kcal/mol

# CNC(C)CCCl
1. C/C=[NH+]/C.C=C.[Cl-]; activation energy 53.0 ± 0.5 kcal/mol
2. C=CC(C)NC.Cl; activation energy 58.3 ± 0.5 kcal/mol
3. C=CCCCl.CN; activation energy 70.6 ± 0.5 kcal/mol
4. C/C=N/C.CCCl; activation energy 80.8 ± 2.1 kcal/mol
5. C.C/N=C\CCCl; activation energy 85.9 ± 2.1 kcal/mol

# C=C=C=C(C)CS
1. CC1=C=CCSC1; activation energy 42.9 ± 2.1 kcal/mol
2. C=C(C#CC)CS; activation energy 64.1 ± 0.5 kcal/mol
3. CC1=C=C(C)SC1; activation energy 70.3 ± 0.5 kcal/mol